Calculated start, saddle point and product (gas phase, no zero-point energy; from a machine-learned potential, ±3 kJ/mol)

O[C@@H]1CP([SiH3])N[C@@H](S)C1=S → O[C@@H]1CP([SiH3])[NH2+][C@@H]([S-])C1=S ([1,3] hydrogen shift)

Reactant (Å):
O 1.0 2.3 1.4
C 0.4 1.5 0.4
C -1.0 1.0 0.8
P -1.8 -0.2 -0.4
Si -1.5 -2.1 0.8
N -0.5 -0.2 -1.5
C 0.8 -0.5 -1.2
S 2.0 -0.0 -2.5
C 1.2 0.2 0.1
S 2.4 -0.3 1.1
H 1.6 1.7 1.9
H 0.3 2.0 -0.5
H -1.6 1.9 0.9
H -0.9 0.6 1.8
H -2.4 -2.1 1.9
H -0.1 -2.3 1.3
H -1.8 -3.2 -0.1
H -0.8 -0.4 -2.5
H 1.0 -1.6 -1.1
H 1.6 1.3 -2.5

Transition state (Å), 131 kJ/mol above it:
O 1.2 1.9 1.8
C 0.7 1.3 0.7
C -0.8 1.1 0.9
P -1.7 0.2 -0.6
Si -1.8 -1.9 0.2
N -0.2 0.0 -1.6
C 1.1 -0.5 -1.1
S 2.2 0.5 -2.2
C 1.4 0.0 0.3
S 2.3 -0.8 1.3
H 1.8 1.3 2.2
H 0.8 2.0 -0.2
H -0.9 0.5 1.8
H -1.3 2.0 1.0
H -2.1 -2.7 -0.9
H -0.6 -2.3 0.9
H -3.0 -1.9 1.2
H -0.5 -0.5 -2.4
H 1.2 -1.6 -1.1
H 0.5 0.9 -2.2

Product (Å), at 92 kJ/mol:
O 1.2 2.0 1.7
C 0.7 1.4 0.6
C -0.8 1.1 0.9
P -1.7 0.2 -0.5
Si -1.7 -1.9 0.3
N -0.2 0.1 -1.6
C 1.1 -0.4 -1.1
S 2.4 0.3 -2.1
C 1.4 0.0 0.3
S 2.2 -0.8 1.4
H 1.8 1.3 2.2
H 0.8 2.0 -0.2
H -0.9 0.5 1.8
H -1.3 2.0 1.0
H -2.0 -2.8 -0.9
H -0.5 -2.3 0.9
H -2.9 -1.9 1.2
H -0.5 -0.5 -2.4
H 1.1 -1.5 -1.2
H 0.0 1.0 -2.0

Bond lengths, start to saddle to product (Å; atoms in order): S8–H20 1.34, 1.71, 2.43; N6–H20 2.76, 1.27, 1.03